Calculated reactions, lowest barriers found (electronic energies, gas phase; relative to separate molecules; ±0.8 kcal/mol)

**N=C1SC1F.O=C1C/C1=C/O**

| product | barrier (kcal/mol) | reaction energy (kcal/mol) |
|---|---|---|
| [O-]C1=C([C@@H](O)/[NH+]=C2/S[C@@H]2F)C1 | 23.1 | 20.2 |